Lowest calculated barriers found (gas phase, electronic energies; reactants and products apart; closed-shell steps only; machine-learned potential)

reaction, barrier, reaction energy (kJ/mol)
C/C(N)=C(\C)SC(C)C>>C=CC.CC(=S)C(C)N  213 ± 3  +117 ± 3
C/C(N)=C(\C)SC(C)C>>CC(=N)C(C)=S.CCC  255 ± 3  +79 ± 3
N=C=C(O)SF.O=C=C1BC1Cl>>Cl.N#CC(O)=S.O=C(F)C1=CB1  36 ± 4  -199 ± 4
N=C=C(O)SF.O=C=C1BC1Cl>>N#CC(O)=S.O=C(F)[C@@H]1B[C@@H]1Cl  73 ± 4  -210 ± 4
N=C=C(O)SF.O=C=C1BC1Cl>>N=C(C(=O)SF)C(=O)[C@@H]1B[C@H]1Cl  120 ± 4  -152 ± 4
CC1(F)CN1N.OC(P)CBr>>C[C@@H](F)CN(N)P[C@@H](O)CBr  193 ± 9  -149 ± 3
COC(=O)CC(=O)OP(=O)(O)O>>CO/C([O-])=C/C(=O)O[P+](O)(O)O  119 ± 4  +110 ± 4
COC(=O)CC(=O)OP(=O)(O)O>>CO/C(O)=C/C(=O)OP(=O)(O)O  260 ± 4  +33 ± 4
COC(=O)CC(=O)OP(=O)(O)O>>COC(=O)/C=C(/O)OP(=O)(O)O  276 ± 4  +78 ± 4
COC(=O)CC(=O)OP(=O)(O)O>>COC(=O)CC(=O)O.O=P(=O)O  313 ± 4  +216 ± 4
COC(=O)CC(=O)OP(=O)(O)O>>COC(=O)COP(=O)(O)O.[C-]#[O+]  423 ± 4  +69 ± 4
C=C(C)S/C(F)=C(/C)N>>CC(=N)C1(F)SC1(C)C  168 ± 3  -37 ± 3
C=C(C)S/C(F)=C(/C)N>>C=CC.CC(=N)C(F)=S  236 ± 3  +68 ± 3
C=C(C)S/C(F)=C(/C)N>>C#CC.CC(N)C(F)=S  248 ± 3  +134 ± 3
C=C(C)S/C(F)=C(/C)N>>C=C=C.CC(N)C(F)=S  257 ± 3  +140 ± 3
C=C(C)S/C(F)=C(/C)N>>C=C(N)C(F)=S.C=CC  316 ± 3  +66 ± 3
C=CC(C)(N)C(=C)OCC>>C=C.C=CC(C)(N)C(=C)O  297 ± 3  +70 ± 3
C=CC(C)(N)C(=C)OCC>>C=C.C=C(OCC)C(C)=N  453 ± 3  +75 ± 3
C=NOC(CN)C(C)C>>CC(C)=CCN.CN=O  250 ± 3  +128 ± 3
C=NOC(CN)C(C)C>>C=NO.CC(C)/C=C/N  295 ± 3  +60 ± 3
C=NOC(CN)C(C)C>>C=NO[C-](C[NH3+])C(C)C  296 ± 3  +281 ± 3
C[C@@H](CN)N1O[C@H](S)C1=O>>C[C@H]1CN[C@]2(O)[C@@H](S)ON12  161 ± 3  -6 ± 3
C[C@@H](CN)N1O[C@H](S)C1=O>>CC(CN)N(O)C(=O)C=S  165 ± 3  -21 ± 3
C[C@@H](CN)N1O[C@H](S)C1=O>>CC(CN)N=C=O.O=CS  186 ± 9  -179 ± 3
C[C@@H](CN)N1O[C@H](S)C1=O>>C=CCN.OC1=NOC1S  247 ± 3  +154 ± 3
C/C(=C/Cl)C1=NC1N>>C/C(=C/Cl)C(=N)C=N  109 ± 9  -81 ± 2
CS(=O)/C=C/OCC(C)(C)C>>[CH2-][S+](O)/C=C/OCC(C)(C)C  218 ± 3  +129 ± 3
CS(=O)/C=C/OCC(C)(C)C>>C=S(=O)=CCOCC(C)(C)C  315 ± 3  +210 ± 3
O=C(CCl)OP(=O)(O)O>>O=C=CCl.O=P(O)(O)O  187 ± 3  +153 ± 3
O=C(CCl)OP(=O)(O)O>>O=C(CCl)OP(=O)([O-])[OH2+]  201 ± 3  +130 ± 3
O=C(CCl)OP(=O)(O)O>>O=P(O)(O)O/C(O)=C\Cl  307 ± 3  +102 ± 3
FC(F)(F)O/C=C/OCS>>C=S.O=CCOC(F)(F)F  150 ± 3  +34 ± 3
FC(F)(F)O/C=C/OCS>>C=S.O/C=C/OC(F)(F)F  193 ± 3  +72 ± 3
FC(F)(F)O/C=C/OCS>>FC(F)(F)OC1COCS1  229 ± 9  -82 ± 3
FC(F)(F)O/C=C/OCS>>F/C=C/OCS.O=C(F)F  340 ± 3  +59 ± 3
FC(F)(F)O/C=C/OCS>>C#COCS.OC(F)(F)F  359 ± 3  +134 ± 3